Calculated reaction energies (electronic energies, gas phase; reactants and products apart; from a machine-learned potential)

From C=C(C=N)CC.N=C/C=C/ON

| product | reaction energy (kcal/mol) | kind |
|---|---|---|
| CCC1=CN[C@H](C=N)[C@@H](ON)C1 | -30.7 ± 0.8 | [4+2] cycloaddition |


From F[C@]1(Cl)S[C@H]1S

| product | reaction energy (kcal/mol) | kind |
|---|---|---|
| Cl.FC(=S)C=S | 6.8 ± 0.4 | loss of hydrogen chloride |
| FC(S)(Cl)C=S | 0.2 ± 0.4 |  |
| FC(S)C(=S)Cl | -4.8 ± 0.4 |  |